Reactions found by calculation (electronic energies, gas phase; products apart; ±2 kJ/mol)

reactant: C=C(C)C([SH:1])[NH:2]C
product: C=C(C)C([S-:1])[NH2+:2]C
bonds: broken S1-H3; formed N2-H3
barrier: 122 kJ/mol
reaction energy: +73 kJ/mol

reactant: C=C(C)[CH:1]([SH:2])[NH:3]C
product: C=C(C)/[CH:1]=[N:3]/C.[SH2:2]
bonds: broken C1-S2, N3-H4; formed S2-H4
barrier: 135 kJ/mol
reaction energy: +40 kJ/mol

reactant: CC(=[CH2:1])[CH:2](S)[NH:3][CH3:4]
product: CC([CH3:1])=[CH:2]S.[NH:3]=[CH2:4]
bonds: broken C2-N3, C4-H5; formed C1-H5
barrier: 235 kJ/mol
reaction energy: +62 kJ/mol

reactant: C=C(C)[CH:1](NC)[SH:2]
product: C=C(C)[C:1](NC)=[S:2].[H:3][H:4]
bonds: broken C1-H3, S2-H4; formed H3-H4
barrier: 305 kJ/mol
reaction energy: +47 kJ/mol